Calculated relative energies of isomers, kcal/mol (gas phase, no zero-point energy; best shapes found; ±0.8 kcal/mol)

C=C1CN(C)C(=O)C1(C)C#N < C#CC1(C)C(=N)CN(C)C1=O < C=C1CC1(C#N)C(=O)N(C)C < C#CC(C)(C#N)C(=O)N(C)C < CC1=C=COC1(C#N)N(C)C
0.0, 29.6, 38.2, 39.8, 91.3